Lowest calculated barriers found (electronic energies, gas phase; relative to separate molecules; products apart, ions in contact; closed-shell steps only)

Reactions of CSCC1(C(C)C)[BH2-][OH+]1

| product | reaction energy (kcal/mol) | barrier (kcal/mol) | kind |
|---|---|---|---|
| CSCC(BO)C(C)C | -49.5 ± 0.6 | 24.0 ± 0.6 |  |


Reactions of FC1=NCNN=C(Br)O1

| product | reaction energy (kcal/mol) | barrier (kcal/mol) | kind |
|---|---|---|---|
| FC1=NC=[NH+][N-]C(Br)O1 | 6.0 ± 0.6 | 45.0 ± 0.7 | hydrogen shift |
| C=N[C@]1(F)O[C@]1(Br)N=N | 32.2 ± 0.6 | 49.1 ± 0.7 | [3,3] sigmatropic shift |
| O=C(F)N1CNN=C1Br | -23.5 ± 0.6 | 49.2 ± 0.6 | [1,3] shift of a group |
| O=C(Br)N1NCN=C1F | -15.9 ± 0.6 | 64.9 ± 0.7 | [1,3] shift of a group |
| O=C=NNC/N=C(/F)Br | -2.5 ± 0.6 | 73.1 ± 0.7 |  |


Reactions of C[C@](F)(CN)[C@@H](N)O

| product | reaction energy (kcal/mol) | barrier (kcal/mol) | kind |
|---|---|---|---|
| CC(F)(C=O)CN.N | 12.6 ± 0.6 | 40.8 ± 0.6 | loss of ammonia |
| C=C(CN)C(N)O.F | 19.9 ± 0.6 | 53.1 ± 0.6 | loss of hydrogen fluoride |
| CC(F)(C=N)CN.O | 14.9 ± 0.6 | 59.3 ± 0.6 | loss of water |
| C/C(CN)=C(\N)O.F | 14.9 ± 0.6 | 62.3 ± 0.6 | loss of hydrogen fluoride |


Reactions of CC=C=C(C)C(C)(F)CN

| product | reaction energy (kcal/mol) | barrier (kcal/mol) | kind |
|---|---|---|---|
| CC=C=C(C)/C(C)=C/N.F | 8.3 ± 0.7 | 57.1 ± 0.7 | loss of hydrogen fluoride |
| C=C(CN)C(C)=C=CC.F | 13.7 ± 0.7 | 59.5 ± 0.7 | loss of hydrogen fluoride |
| C=N.CC=C=C(C)C(C)F | 25.3 ± 0.7 | 105.8 ± 0.7 |  |


Reactions of N#C[C@H]1CO[C@H](Cl)[C@@H]1O

| product | reaction energy (kcal/mol) | barrier (kcal/mol) | kind |
|---|---|---|---|
| Cl.N#C[C@H]1CO[C@@H]2O[C@@H]21 | 28.3 ± 0.6 | 41.4 ± 0.6 | loss of hydrogen chloride |
| N=C=CCOC(Cl)C=O | 36.1 ± 0.6 | 60.8 ± 0.6 |  |
| N#CC1=CC(Cl)OC1.O | 12.4 ± 0.6 | 66.0 ± 0.6 | loss of water |
| C=C(C#N)[C@@H](O)[C@H](O)Cl | 5.9 ± 0.6 | 81.5 ± 0.6 |  |
| N#CC1C[OH+]C=C1O.[Cl-] | 60.7 ± 0.6 | 93.6 ± 0.6 | loss of chloride |


Reactions of CC[C@](C)(P)[C@@H](NO)C(C)=O

| product | reaction energy (kcal/mol) | barrier (kcal/mol) | kind |
|---|---|---|---|
| C.CCC(C)(P)/C=N\O.[C-]#[O+] | 10.8 ± 0.8 | 81.3 ± 0.8 |  |


Reactions of C/C=C1\CN1.C=NC(C)SN

| product | reaction energy (kcal/mol) | barrier (kcal/mol) | kind |
|---|---|---|---|
| C/C(=N/C[C@H](C)[C@H]1CN1)SN | -40.1 ± 0.8 | 31.0 ± 0.8 | addition |
| C[C@@H](C1=NC1)N(C)[C@H](C)SN | -17.7 ± 0.8 | 36.2 ± 0.8 | addition |


Reactions of CNOC(=N)OC

| product | reaction energy (kcal/mol) | barrier (kcal/mol) | kind |
|---|---|---|---|
| C=N.COC(N)=O | -37.9 ± 0.5 | 36.8 ± 0.5 |  |
| COC1(N)ON1C | 10.5 ± 0.5 | 52.4 ± 0.5 |  |
| C=N.COC(=N)O | -20.1 ± 0.5 | 57.8 ± 0.5 |  |
| CNOC(=O)NC | -22.4 ± 0.5 | 65.0 ± 0.5 | [1,3] shift of a group |
| CNOC#N.CO | 31.9 ± 0.5 | 73.4 ± 0.5 | loss of methanol |


Reactions of N=C1NNC1O.O[SiH2]S

| product | reaction energy (kcal/mol) | barrier (kcal/mol) | kind |
|---|---|---|---|
| NC1=[NH+]NC1O.O[SiH2][S-] | 1.5 ± 0.6 | 6.1 ± 0.6 | hydrogen transfer between molecules |


Reactions of OCCC1(Cl)NCC1=S

| product | reaction energy (kcal/mol) | barrier (kcal/mol) | kind |
|---|---|---|---|
| OCC[C@]12NC[C@@]1(Cl)S2 | 3.8 ± 0.6 | 14.7 ± 0.6 |  |
| Cl.OCCC1=NCC1=S | 10.1 ± 0.6 | 23.1 ± 0.6 | loss of hydrogen chloride |
| OCC[C@]1(Cl)N[C@H]2S[C@H]21 | 2.5 ± 0.6 | 48.3 ± 0.6 |  |
| C=C=S.N=C(Cl)CCO | 7.3 ± 0.6 | 53.5 ± 2.1 | retro-[2+2] cycloaddition |
| OCC[C@]1(Cl)N2C[C@]21S | 21.3 ± 0.6 | 58.5 ± 0.6 |  |
| C=CC1(Cl)NCC1=S.O | 12.4 ± 0.6 | 65.2 ± 0.6 | loss of water |


Reactions of C#CSC1=NN(O)N1.N[C@]12C[C@H]1P2

| product | reaction energy (kcal/mol) | barrier (kcal/mol) | kind |
|---|---|---|---|
| C#CSC1(N[C@]23C[C@H]2P3)NN(O)N1 | -15.5 ± 0.9 | 43.9 ± 0.9 | addition |


Reactions of C=C(NC(C)C)/C(=C/S)N=N

| product | reaction energy (kcal/mol) | barrier (kcal/mol) | kind |
|---|---|---|---|
| CC(=C=CS)NC(C)C.N#N | -38.5 ± 0.8 | 22.4 ± 0.8 | loss of nitrogen |
| C=C(NC(C)C)/C(C=S)=N/N | -10.9 ± 0.8 | 30.9 ± 0.8 | [1,5] hydrogen shift |
| C=CC.CC(=N)/C(=C/S)N=N | 17.0 ± 0.8 | 61.0 ± 0.8 | loss of propene |